Calculated reaction energies (gas phase, electronic energies; closed-shell steps only; machine-learned potential, ±0.7 kcal/mol)

Reactions of CP[C@@]1(C(=O)F)C[C@@H]1C

| product | reaction energy (kcal/mol) |
|---|---|
| CCC/C(=P/C)C(=O)F | -3.6 |
| C/P=C(\C(=O)F)C(C)C | -3.9 |


Reactions of CP1CCCOC1(N)C#N

| product | reaction energy (kcal/mol) |
|---|---|
| CP(CCCO)C(=N)C#N | +12.5 |
| C=PCCCOC(N)=C=N | +59.7 |
| CP(CCC=O)C(N)=C=N | +29.2 |
| C/P=C\CCOC(N)=C=N | +57.5 |
| C=CCP(C)C(N)(O)C#N | +13.7 |
| CP1CC[C@@H]2O[C@@]1(N)C2=N | +17.9 |